Calculated reaction energies (gas phase, no zero-point energy; products apart; closed-shell steps only; from a machine-learned potential, ±4 kJ/mol)

reaction, reaction energy (kJ/mol)
CS(=O)(=O)c1ccc(C2CCC2)o1>>C=S1(=O)OC2C=C(C3CCC3)OC21,246
CN(C)c1ccc(CC(=O)O)o1>>Cc1ccc(N(C)C)o1.O=C=O,-29
CN(C)c1ccc(CC(=O)O)o1>>CN(C)c1ccc(C=C=O)o1.O,147